Reactions found by calculation (gas phase, no zero-point energy; reactants and products apart; closed-shell steps only; machine-learned potential, ±0.6 kcal/mol)

C[C:2](CCO)=[NH:3].Cl[C@@]12C[C@@]1([PH2:1])C2>>C[C@@H:2](CCO)[NH:3][PH:1][C@@]12C[C@@]1(Cl)C2
broken P1-H4; formed P1-N3, H4-C2
barrier 55.8 kcal/mol   energy change -16.3 kcal/mol

---

NC[CH:4]=C=[N:3][O:2][CH3:1]>>NC[CH2:4]C#[N:3].[CH2:1]=[O:2]
broken C1-H5, O2-N3; formed C4-H5
barrier 20.3 kcal/mol   energy change -49.9 kcal/mol

CO[N:1]=C=[CH:2][CH2:3][NH2:4]>>CO[NH:1]C#[CH:2].[CH2:3]=[NH:4]
broken C2-C3, N4-H5; formed N1-H5
barrier 54.1 kcal/mol   energy change +40.6 kcal/mol